Lowest calculated barriers found (gas phase, no zero-point energy; products apart; closed-shell steps only; from a machine-learned potential)

**N=C(C=O)Cc1ccccc1**

| product | barrier (kcal/mol) | reaction energy (kcal/mol) | kind |
|---|---|---|---|
| N=C1CC2=C[C@@H]3C=C[C@H]2[C@H]1O3 | 63.2 ± 0.8 | 52.3 ± 0.8 |  |
| O=C[C@@H]1N[C@@H]1c1ccccc1 | 72.8 ± 2.1 | 17.7 ± 0.8 |  |
| O=C[C@@H]1N[C@H]1c1ccccc1 | 73.2 ± 2.1 | 14.9 ± 0.8 |  |
| N=C(C=O)[C@@H]1[C@@H]2C=CC=C[C@@H]21 | 79.2 ± 2.1 | 38.1 ± 0.8 |  |
| Cc1ccccc1.N#CC=O | 101.3 ± 0.8 | 17.8 ± 0.8 |  |